Isomers by computed energy, kcal/mol (gas phase, no zero-point energy; best shapes found; machine-learned potential)

CC1=C[C@H]2CNC[C@@H](O1)O2 < CC#CC(CNC)OC=O < CC#C[C@H]1CNC[C@@H](O)O1 < CC#CC(O)CNCC=O < C=C=C=CCNCC(O)O < CC#CC1C[NH2+]C[C-](O)O1
0.0, 26.5 ± 0.7, 28.9 ± 0.7, 37.3 ± 0.7, 48.7 ± 0.7, 103.0 ± 0.7

C[C@H]1N=NCC[C@@]1(F)C(=O)O < C[C@H]1N2N=CC[C@@]1(F)C2(O)O < C/C=N/N1CCC(F)=C(O)O1
0.0, 28.4 ± 0.8, 57.7 ± 0.8

COC1CCSCC1=O < COC1CCSC=C1O < CO/C=C/CSCC=O < CCC(OC)C(=O)C=S < C=C(O)C(CC=S)OC
0.0, 7.7 ± 0.6, 21.1 ± 0.6, 21.6 ± 0.6, 25.1 ± 0.6

CC#CC1=NCNC1(O)CF < CC=C=C(/N=C/N)C(=O)CF < CC#C/C(=N/CN)C(=O)CF < CC#C[C@]12NCN[C@@]1(CF)O2 < CC#CC(=N/CN)/C(O)=C\F < C=C=C1/C(=N/CN)C1(O)CF
0.0, 0.2 ± 0.8, 15.7 ± 0.8, 21.8 ± 0.8, 24.9 ± 0.8, 52.1 ± 0.8

C=C(N)C(=C)C(C)N < CC(N)C1=C(N)CC1 < CCC(=C=N)C(C)N
0.0, 4.9 ± 0.6, 7.3 ± 0.6

C=C(C)C1(C)CC1 < C=CC1CC1(C)C < C/C=C1\CC1(C)C < CC1(C)CC12CC2 < CC(C)(C)C1=CC1 < CC(C)CC1=CC1
0.0, 0.6 ± 0.3, 9.0 ± 0.3, 13.5 ± 0.3, 23.7 ± 0.3, 25.6 ± 0.3